Computed reactions and their energies (gas phase, electronic energies; products apart; machine-learned potential, ±2 kJ/mol)

CO[C@@]1(C#N)N[C@H:1]([OH:2])[S:3]1>>COC(C#N)(N[CH:1]=[O:2])[SH:3]
broken C1-S3, O2-H4; formed S3-H4
reaction energy -41 kJ/mol

* * *

O=C(F)N([OH:1])[CH:2]1C[CH2:3]1>>O=C(F)/[N+]([O-:1])=[CH:2]/C[CH3:3]
broken O1-H4, C2-C3; formed C3-H4
reaction energy 5 kJ/mol

O[N:2](C(F)=[O:1])[CH:3]1[CH2:4][CH2:5]1>>O/[N:2]=C(\F)[O:1][CH2:5][CH:3]=[CH2:4]
broken N2-C3, C4-C5; formed O1-C5
reaction energy 63 kJ/mol

O[N:2](C(F)=[O:1])[CH:3]1C[CH2:4]1>>C1[CH:3]=[CH:4]1.O/[N:2]=C(\F)[OH:1]
broken N2-C3, C4-H5; formed O1-H5
reaction energy 261 kJ/mol

* * *

NC[n:1]1[o:2][nH]s[s:3][c:4]1=O>>NC[N:1]=[C:4]=O.[NH+](S[S-:3])=[O:2]
broken N1-O2, S3-C4
reaction energy -70 kJ/mol

[nH]1o[n:3]([CH2:2][NH2:1])c(=[O:4])ss1>>[NH:1]=[CH2:2].[nH]1o[n:3]c([OH:4])ss1
broken N1-H5, C2-N3; formed O4-H5
reaction energy 122 kJ/mol